Calculated relative energies of isomers, kcal/mol (gas phase, no zero-point energy; best shapes found; machine-learned potential, ±0.6 kcal/mol)

isomer,energy
CO/N=C(/C)OC(C)=O,0.0
CO/N=C\COC(C)=O,5.0
CON1CC1OC(C)=O,25.3